C#CCCN=C=O with 8 partners: lowest calculated barriers found (gas phase, electronic energies; relative to separate molecules; machine-learned potential, ±0.7 kcal/mol)

- ozone → O=C=NCCC1=COOO1 (barrier 7.6 kcal/mol, reaction energy -62.1 kcal/mol)
- formic acid → C#CCCNC(=O)OC=O (barrier 11.7 kcal/mol, reaction energy -13.8 kcal/mol)
- diazomethane → O=C=NCCC1=CCN=N1 (barrier 14.1 kcal/mol, reaction energy -56.3 kcal/mol)
- formonitrile oxide → O=C=NCCc1ccno1 (barrier 14.8 kcal/mol, reaction energy -80.6 kcal/mol)
- hydroxyborane → C#CCC/N=C/OBO (barrier 20.0 kcal/mol, reaction energy -41.6 kcal/mol)
- 1,3-butadiene → O=C=NCCC1=CCC=CC1 (barrier 24.6 kcal/mol, reaction energy -58.6 kcal/mol)
- pyridine → O=C=NCCC1=C[C@H]2C=C[C@@H]1N=C2 (barrier 34.6 kcal/mol, reaction energy -12.7 kcal/mol)
- N,N-dimethylvinylamine → CC(C=C=CCN=C=O)N(C)C (barrier 35.6 kcal/mol, reaction energy -20.8 kcal/mol)